Calculated start, saddle point and product (gas phase, no zero-point energy; machine-learned potential, ±0.6 kcal/mol)

O=C1OCCNC1O → NCCOC(=O)C=O

Reactant (Å):
O -0.97 -1.49 -2.08
C -0.52 -1.01 -1.08
O -0.97 -1.37 0.14
C -0.44 -0.62 1.25
C -0.55 0.86 0.96
N 0.26 1.19 -0.21
C 0.56 0.08 -1.09
O 1.75 -0.57 -0.69
H 0.59 -0.92 1.43
H -1.06 -0.90 2.10
H -0.20 1.42 1.83
H -1.61 1.10 0.81
H -0.14 1.96 -0.74
H 0.64 0.45 -2.11
H 2.37 0.14 -0.48

Transition state (Å), 39 kcal/mol above it:
O -1.09 -1.56 -2.06
C -0.58 -1.06 -1.10
O -0.96 -1.41 0.15
C -0.37 -0.68 1.23
C -0.45 0.80 0.96
N 0.43 1.10 -0.19
C 0.55 -0.03 -1.23
O 1.76 -0.47 -0.83
H 0.66 -1.01 1.36
H -0.96 -0.94 2.10
H -0.11 1.37 1.82
H -1.47 1.08 0.73
H 0.28 2.03 -0.57
H 0.48 0.41 -2.23
H 1.54 0.68 -0.08

Product (Å), at 10 kcal/mol:
O -1.27 -1.28 -2.18
C -0.56 -1.06 -1.23
O -1.00 -1.23 0.02
C -0.29 -0.65 1.12
C -0.46 0.85 1.13
N 0.18 1.44 -0.05
C 0.89 -0.71 -1.52
O 1.83 -1.12 -0.89
H 0.76 -0.94 1.08
H -0.75 -1.09 2.00
H -0.08 1.24 2.08
H -1.53 1.08 1.08
H -0.19 2.36 -0.24
H 0.99 -0.13 -2.45
H 1.18 1.53 0.10

Changing bonds at start, saddle and product (Å; atoms numbered as listed): N6–C7 1.44, 1.55, 2.70; O8–H15 0.96, 1.39, 2.91; N6–H15 2.38, 1.19, 1.01